Lowest calculated barriers found (electronic energies, gas phase; relative to separate molecules; products apart, ions in contact; closed-shell steps only)

reaction, reaction energy, barrier (kcal/mol)
O=CC1=[PH]2N=C12.O=c1cc(O)oo1>>OC1=CC2(OC=C3[PH]4=NC34O2)OO1,-29.4 ± 0.9,-3.9 ± 1.0
S[C@@]12C=N[C@@H](C1)SCC2>>S=CCC1(S)CC=NC1,+17.3 ± 0.6,47.0 ± 0.6
S[C@@]12C=N[C@@H](C1)SCC2>>SCCC1(S)C=CN=C1,+17.8 ± 0.6,60.5 ± 2.2
S[C@@]12C=N[C@@H](C1)SCC2>>C=CSC1CC(S)=CN1,+22.7 ± 0.6,67.0 ± 0.6
S[C@@]12C=N[C@@H](C1)SCC2>>[C-]#[N+][C@H]1C[C@H](S)CCS1,+15.0 ± 0.6,73.2 ± 0.6
S[C@@]12C=N[C@@H](C1)SCC2>>CC1N=CC(=S)CCS1,+16.1 ± 0.6,76.8 ± 0.6
S[C@@]12C=N[C@@H](C1)SCC2>>CCSC1CC(=S)C=N1,+11.4 ± 0.6,96.8 ± 0.8
C#C[C@@H]1CNPC[C@@](C)(F)S1>>C#CC1CNPC=C(C)S1.F,+11.8 ± 0.8,50.6 ± 0.8
C#C[C@@H]1CNPC[C@@](C)(F)S1>>C=C=CSC(C)(F)CPN=C,+17.5 ± 0.8,54.2 ± 0.8
C#C[C@@H]1CNPC[C@@](C)(F)S1>>C#C[C@H](CN)S[C@](C)(F)C=P,+25.1 ± 0.8,56.5 ± 0.8
C#C[C@@H]1CNPC[C@@](C)(F)S1>>C#C/C=C/NPCC(C)(F)S,+8.7 ± 0.8,65.4 ± 2.2
C#C[C@@H]1CNPC[C@@](C)(F)S1>>C=C1[C@@H]2CN1PC[C@@](C)(F)S2,-7.9 ± 0.8,80.5 ± 0.8
C#C[C@@H]1CNPC[C@@](C)(F)S1>>C#CC(CN=P)SC(C)(C)F,+21.5 ± 0.8,92.2 ± 0.8
CCCC(O)(CN)CCC>>CCC.CCCC(=O)CN,+9.0 ± 0.7,86.3 ± 0.7
CCCC(O)(CN)CCC>>CCC.CCC/C(O)=C/N,+15.3 ± 0.7,87.4 ± 2.1
CCCC(O)(CN)CCC>>CCCC(=O)CCC.CN,+11.0 ± 0.7,91.9 ± 0.7
C=CC[C@@H]1N[C@@H]1CCO>>C=CC/C=[NH+]/[CH-]CCO,+24.9 ± 0.6,52.9 ± 0.7
C=CC[C@@H]1N[C@@H]1CCO>>C=CC/C=[NH+]\[CH-]CCO,+22.7 ± 0.6,54.9 ± 0.7
C=CC[C@@H]1N[C@@H]1CCO>>C=CC.OCCC1C=N1,+34.4 ± 0.6,61.0 ± 0.6
C=CC[C@@H]1N[C@@H]1CCO>>C[C@H]1C[C@@H]2N[C@@H]2[C@H]1CO,-16.1 ± 0.6,74.2 ± 2.1
C=CC[C@@H]1N[C@@H]1CCO>>C=CC/C=N/CCCO,-7.7 ± 0.6,74.4 ± 0.6
C=CC[C@@H]1N[C@@H]1CCO>>C[C@H]1C[C@H]2[C@@H](CCO)N12,+12.9 ± 0.6,92.9 ± 0.6
C=CC[C@@H]1N[C@@H]1CCO>>OCC[C@@H]1[C@@H]2CCCN12,-6.8 ± 0.6,98.0 ± 0.7
C=CC[C@@H]1N[C@@H]1CCO>>C=CC[C@@H]1N[C@@H]1C.C=O,+20.9 ± 0.6,99.0 ± 0.6
Cc1ccc([C@@H]2N[C@H]2CCl)cc1>>Cc1ccc(CC(=N)CCl)cc1,-16.5 ± 0.8,58.4 ± 2.2
Cc1ccc([C@@H]2N[C@H]2CCl)cc1>>Cc1ccc(/C=N/CCCl)cc1,-13.2 ± 0.8,69.1 ± 0.8
Cc1ccc([C@@H]2N[C@H]2CCl)cc1>>CC1=CC/C(=C\C(=N)CCl)C=C1,+9.7 ± 0.8,71.7 ± 0.9
CC(=N)CSN.CC12CN1C2=O>>C/C(CSN)=[NH+]/C1(C)CN=C1[O-],-20.6 ± 0.9,23.9 ± 0.8
N[C@@H]1N[C@@H]1Br>>Br.N=CC=N,+0.8 ± 0.4,19.2 ± 0.4
COC(=O)[C@@H]1N[C@H]1CCO>>C=C[C@@H]1N[C@H]1C(=O)OC.O,+13.6 ± 0.7,74.5 ± 0.7
COC(=O)[C@@H]1N[C@H]1CCO>>COC(=O)/C(N)=C\CCO,-10.6 ± 0.7,76.0 ± 0.7
COC(=O)[C@@H]1N[C@H]1CCO>>COC(=O)/C=N/CCCO,-1.1 ± 0.7,77.8 ± 0.7
COC(=O)[C@@H]1N[C@H]1CCO>>CO/C(O)=C1\NC1CCO,+43.2 ± 0.7,84.2 ± 0.7
COC(=O)[C@@H]1N[C@H]1CCO>>COC(=O)C(N)/C=C\CO,-3.8 ± 0.7,90.3 ± 0.7
COC(=O)[C@@H]1N[C@H]1CCO>>COC(=O)CC(=N)CCO,-12.9 ± 0.7,90.5 ± 0.7
COC(=O)[C@@H]1N[C@H]1CCO>>C=O.COC(=O)[C@@H]1N[C@H]1C,+21.8 ± 0.7,96.7 ± 0.7
C=C(O)OC(O)/N=C\C>>C=C([O-])OC(O)/[NH+]=C\C,+19.9 ± 0.6,20.6 ± 0.6
C=C(O)OC(O)/N=C\C>>CC(CC(=O)O)/N=C/O,-39.9 ± 0.6,22.0 ± 0.7
C=C(O)OC(O)/N=C\C>>C/C=N\C=O.CC(=O)O,-19.5 ± 0.6,23.0 ± 0.6
C=C(O)OC(O)/N=C\C>>CC(CC(=O)O)/N=C\O,-39.2 ± 0.7,28.0 ± 0.7
C=C(O)OC(O)/N=C\C>>C/C=N\C(O)OC(C)=O,-25.9 ± 0.6,53.9 ± 0.6
C=C/N=C/C.CCB1NN1>>C=CN1NB(CC)NC1C,-65.0 ± 0.7,29.2 ± 2.1
C=C/N=C/C.CCB1NN1>>CC/N=C/CN1NB1CC,-15.7 ± 0.7,65.2 ± 0.7
CN(C)[C@@H]1N[C@@H]1Br>>CN(C)C(Br)C=N,-21.5 ± 0.5,17.3 ± 0.5
CN(C)[C@@H]1N[C@@H]1Br>>C[NH+](C)C1C=N1.[Br-],+7.3 ± 0.6,46.7 ± 0.5
CN(C)[C@@H]1N[C@@H]1Br>>CN(C)C(=N)CBr,-27.6 ± 0.5,64.8 ± 2.1